Lowest calculated barriers found (gas phase, no zero-point energy; reactants and products apart; closed-shell steps only; machine-learned potential)

{
  "reactant": "CC(=N)C=C=O",
  "reactions_kcal_mol": [
    {
      "product": "CC(N)=C=C=O",
      "barrier": 49.3,
      "reaction_energy": 7.2,
      "error": 0.4,
      "type": "[1,3] hydrogen shift"
    },
    {
      "product": "C#CO.CC#N",
      "barrier": 53.5,
      "reaction_energy": 41.9,
      "error": 0.4
    },
    {
      "product": "C=C(N)C=C=O",
      "barrier": 65.1,
      "reaction_energy": 5.8,
      "error": 0.4,
      "type": "[1,3] hydrogen shift"
    },
    {
      "product": "CC1=NC1C=O",
      "barrier": 68.8,
      "reaction_energy": 23.1,
      "error": 2.1
    },
    {
      "product": "CC(=O)C=C=N",
      "barrier": 69.0,
      "reaction_energy": 3.6,
      "error": 0.4,
      "type": "[1,3] shift of a group"
    },
    {
      "product": "O=C/C=C1\\CN1",
      "barrier": 71.4,
      "reaction_energy": 29.8,
      "error": 0.4
    },
    {
      "product": "C#CO.C=C=N",
      "barrier": 82.5,
      "reaction_energy": 69.8,
      "error": 0.4
    },
    {
      "product": "N=C1CC(=O)C1",
      "barrier": 86.2,
      "reaction_energy": 7.4,
      "error": 0.4
    },
    {
      "product": "N=C1C=C(O)C1",
      "barrier": 87.6,
      "reaction_energy": 15.1,
      "error": 0.5
    }
  ]
}

* * *

{
  "reactant": "O[C@@H]1SC[C@@H]1S",
  "reactions_kcal_mol": [
    {
      "product": "O=CC(S)CS",
      "barrier": 27.8,
      "reaction_energy": -4.8,
      "error": 0.4
    },
    {
      "product": "O[C@@H]1S[C@@H]1CS",
      "barrier": 51.9,
      "reaction_energy": 1.4,
      "error": 0.4
    },
    {
      "product": "OC1C=CS1.S",
      "barrier": 75.6,
      "reaction_energy": 26.0,
      "error": 0.4,
      "type": "loss of hydrogen sulfide"
    }
  ]
}

* * *

{
  "reactant": "C=C(S)CC=N.CC(CN)SO",
  "reactions_kcal_mol": [
    {
      "product": "C[C@@H](CNC[C@@H](S)CC=N)SO",
      "barrier": 48.8,
      "reaction_energy": -12.9,
      "error": 0.8,
      "type": "addition"
    },
    {
      "product": "C[C@@H](CN[C@](C)(S)CC=N)SO",
      "barrier": 55.8,
      "reaction_energy": -14.7,
      "error": 0.8,
      "type": "addition"
    },
    {
      "product": "C[C@@](CN)(C[C@H](S)CC=N)SO",
      "barrier": 87.5,
      "reaction_energy": -19.9,
      "error": 0.9,
      "type": "addition"
    }
  ]
}

* * *

{
  "reactant": "P[C@@]12C[C@@H]1[C@]2(Cl)N=S",
  "reactions_kcal_mol": [
    {
      "product": "P=C1CC1/C(Cl)=N\\S",
      "barrier": 14.7,
      "reaction_energy": -28.2,
      "error": 2.1
    },
    {
      "product": "P[C@]12C[C@H]1SN=C2Cl",
      "barrier": 25.2,
      "reaction_energy": -57.2,
      "error": 2.1,
      "type": "[1,3] shift of a group"
    }
  ]
}

* * *

{
  "reactant": "CC/C(N=O)=C(\\S)NC",
  "reactions_kcal_mol": [
    {
      "product": "CC/C(N=O)=C(\\[S-])[NH2+]C",
      "barrier": 28.1,
      "reaction_energy": 3.1,
      "error": 0.6,
      "type": "[1,3] hydrogen shift"
    },
    {
      "product": "CCC(N=O)C(=S)NC",
      "barrier": 42.4,
      "reaction_energy": -7.0,
      "error": 0.7,
      "type": "[1,3] hydrogen shift"
    },
    {
      "product": "C.C=C(N=O)C(=S)NC",
      "barrier": 61.2,
      "reaction_energy": 10.8,
      "error": 0.7,
      "type": "loss of methane"
    }
  ]
}

* * *

{
  "reactant": "CC(C)[C@@H]1CN[C@H]1C",
  "reactions_kcal_mol": [
    {
      "product": "CNC(C)C=C(C)C",
      "barrier": 64.5,
      "reaction_energy": -1.7,
      "error": 2.1
    },
    {
      "product": "C=CC(CN)C(C)C",
      "barrier": 69.8,
      "reaction_energy": -3.0,
      "error": 0.6
    }
  ]
}

* * *

{
  "reactant": "C/C=C/CC(C)(N)S",
  "reactions_kcal_mol": [
    {
      "product": "C/C=C/CC(C)([NH3+])[S-]",
      "barrier": 33.4,
      "reaction_energy": 20.1,
      "error": 0.6,
      "type": "[1,3] hydrogen shift"
    },
    {
      "product": "C/C=C/CC(C)=N.S",
      "barrier": 41.0,
      "reaction_energy": 15.3,
      "error": 0.6,
      "type": "loss of hydrogen sulfide"
    }
  ]
}

* * *

{
  "reactant": "CC1(Cl)C=COCC1",
  "reactions_kcal_mol": [
    {
      "product": "C/C(Cl)=C/C=O.C=C",
      "barrier": 62.7,
      "reaction_energy": 31.4,
      "error": 0.6,
      "type": "retro-[4+2] cycloaddition"
    },
    {
      "product": "C[C@@]1(Cl)CC[C@@H]1C=O",
      "barrier": 72.3,
      "reaction_energy": 9.2,
      "error": 2.1,
      "type": "[1,3] shift of a group"
    },
    {
      "product": "C[C@@]1(Cl)CC[C@H]1C=O",
      "barrier": 75.7,
      "reaction_energy": 8.9,
      "error": 2.1,
      "type": "[1,3] shift of a group"
    },
    {
      "product": "C=CC(C)(Cl)CC=O",
      "barrier": 76.1,
      "reaction_energy": 9.7,
      "error": 0.6
    },
    {
      "product": "C=CC(C)(Cl)/C=C\\O",
      "barrier": 80.9,
      "reaction_energy": 17.7,
      "error": 0.6
    }
  ]
}